[3,3] sigmatropic shift, calculated (electronic energies, gas phase; closed-shell steps only; from a machine-learned potential)

barrier, reaction energy in kJ/mol
- C=CC(=C)[C@H]1N=C=C[C@@H]1O → C=CC1=C[C@@H](O)[C@@H](C#N)C1: 59 ± 9, -372 ± 9
- C=C=NC(/C=C/C)CS → CC(/C=C/CS)CC#N: 92 ± 3, -128 ± 3
- C=CCN(C)/C=C/Cl → C=CCC(Cl)/C=N\C: 159 ± 2, -28 ± 2
- C#CC/C=C/N(C)CC(=C)C → C#CCC(/C=N\C)CC(=C)C: 172 ± 3, -19 ± 3
- CN(C)/C=C/N(C)CC#N → C=C=NC(/C=N\C)N(C)C: 179 ± 3, +98 ± 3
- C=CC(C)C(=C)C=S → C=C=CSC/C=C/C: 184 ± 2, +60 ± 2
- C=CN(C)Cc1cccs1 → C=C1SC=CC1C/C=N/C: 185 ± 3, +46 ± 3
- CC1N=CC(=O)SC=C1Br → C[C@H]1N(C=C=O)[C@]1(Br)C=S: 186 ± 3, +177 ± 3
- CO/C=C/N(C)CC=O → C=COC(/C=N\C)OC: 198 ± 3, +18 ± 3
- CN(/C=C/[SiH3])Cc1cccs1 → C=C1SC=C[C@H]1[C@H]([SiH3])/C=N\C: 201 ± 4, +81 ± 3
- CO/C=C/N(C)CC(C)=O → C=C(C)OC(/C=N\C)OC: 209 ± 3, +37 ± 3
- C=CN(C)Cc1ccc(Cl)cc1 → C=C1C=CC(Cl)=CC1C/C=N/C: 219 ± 4, +92 ± 4
- C=CN(C)CC=O → C=COC/C=N/C: 223 ± 2, +36 ± 2
- COC/C=C/N(C)CC#N → C=C=NC(/C=N\C)COC: 226 ± 3, +103 ± 3
- CN(/C=C/C(F)(F)F)CC=O → C=COC(/C=N/C)C(F)(F)F: 230 ± 3, +52 ± 3
- CN(/C=C/Br)CC(=O)O → C=C(O)OC(Br)/C=N/C: 245 ± 3, +102 ± 3
- C=CN(C)CS(C)=O → [CH2-][S+](C)OC/C=N\C: 371 ± 3, +135 ± 2